Isomers by computed energy, kJ/mol (gas phase, no zero-point energy; best shapes found; ±3 kJ/mol)

isomer,energy
CC[C@H]1SB[C@@H](O)[C@H]1C,0
CCC[C@H](C)[C@H](O)[B-]#[S+],11
CCC(CC)SBC=O,58
CCC1=[S+][BH2-][C@@H](O)[C@H]1C,116